Computed reactions and their energies (electronic energies, gas phase; reactants and products apart; closed-shell steps only; from a machine-learned potential)

C#N.C=C=CC(=O)O

| product | reaction energy (kJ/mol) | kind |
|---|---|---|
| C=C=CC(=O)OC=N | -10 ± 2 | addition |
| N=CCC#CC(=O)O | -18 ± 2 | addition |
| C=NCC#CC(=O)O | +17 ± 2 | addition |

* * *

C=C=CCC(=O)O.C=CO

| product | reaction energy (kJ/mol) | kind |
|---|---|---|
| C/C(=C\CC(=O)O)CC=O | -190 ± 2 | addition |
| C=CC(CC=O)CC(=O)O | -177 ± 2 | addition |
| C=C=CCC(=O)OCCO | -47 ± 2 | addition |

* * *

C=CN1OC1(N)O

| product | reaction energy (kJ/mol) | kind |
|---|---|---|
| C/C=N\OC(N)=O | -154 ± 2 |  |
| C=CN(O)C(N)=O | -122 ± 2 |  |
| C/C=N/OC(N)=O | -158 ± 2 |  |
| NC1(O)N=CCO1 | -226 ± 2 | [1,3] shift of a group |
| C=C[N-]OC(=[NH2+])O | +68 ± 2 | ring opening |
| NC(=O)/N=C\CO | -251 ± 2 |  |

* * *

CC[C@H]1C[C@@H](CC)O1

| product | reaction energy (kJ/mol) | kind |
|---|---|---|
| C=CCC.CCC=O | +39 ± 1 | retro-[2+2] cycloaddition |
| C/C=C/CC(O)CC | -33 ± 1 |  |
| CC[C@@H]1[CH-][C@H](CC)[OH+]1 | +347 ± 2 | hydrogen shift |

* * *

CO[C@H]1N[C@]1(C)/N=C(/O)F

| product | reaction energy (kJ/mol) | kind |
|---|---|---|
| CO[C@H]1N[C@]1(C)NC(=O)F | -85 ± 3 | [1,3] hydrogen shift |
| CO[C@H]1N[C@]1(C)N=C=O.F | -14 ± 3 | loss of hydrogen fluoride |
| CO[CH-]/[NH+]=C(C)/N=C(/O)F | +101 ± 3 | ring opening |
| COC(=N)/C(C)=N\C(O)F | -88 ± 3 |  |
| CC1(/N=C(/O)F)C=N1.CO | +113 ± 3 | loss of methanol |
| CNC(C)(C=O)/N=C(/O)F | -82 ± 3 |  |
| C=C1NC1OC.N=C(O)F | +134 ± 3 |  |

* * *

O=C(O)CCO

| product | reaction energy (kJ/mol) | kind |
|---|---|---|
| C=C(O)O.C=O | +197 ± 1 | loss of formaldehyde |
| OC1(O)CCO1 | +106 ± 1 |  |
| C=CC(=O)O.O | +59 ± 1 | loss of water |
| O.O=C1CCO1 | +98 ± 1 | loss of water |
| C=C.O=C(O)O | +60 ± 1 | loss of ethylene |
| OCC=C(O)O | +101 ± 1 | [1,3] hydrogen shift |
| O.O=C=CCO | +166 ± 1 | loss of water |
| CCO.O=C=O | -11 ± 1 | loss of carbon dioxide |
| O=CCC(=O)O.[H][H] | +121 ± 1 | loss of hydrogen |
| C=O.CC(=O)O | +84 ± 1 | loss of formaldehyde |